Calculated start, saddle point and product (gas phase, no zero-point energy; ±0.6 kcal/mol)

OC1CCC=C1CCl → C=C1C=CCC1O.Cl (loss of hydrogen chloride)

Start (Å)
C 0.905 -0.412 0.960
C -0.302 -0.568 0.408
C -0.643 0.609 -0.469
C 0.720 1.269 -0.703
C 1.575 0.855 0.507
C -1.256 -1.676 0.671
Cl -1.131 -2.973 -0.567
O -1.297 0.177 -1.652
H 1.342 -1.094 1.677
H -1.315 1.279 0.086
H 0.657 2.346 -0.843
H 1.131 0.823 -1.610
H 1.538 1.608 1.299
H 2.624 0.713 0.255
H -2.286 -1.330 0.636
H -1.059 -2.153 1.625
H -1.662 0.947 -2.091

Saddle point (Å), 57.7 kcal/mol above the start
C 0.533 -0.098 1.382
C -0.709 -0.294 0.771
C -0.947 0.805 -0.241
C 0.486 1.324 -0.539
C 1.380 0.572 0.452
C -1.013 -1.609 0.558
Cl 1.053 -2.168 -1.015
O -1.644 0.281 -1.347
H 0.900 -0.703 2.200
H -1.539 1.597 0.228
H 0.557 2.401 -0.398
H 0.758 1.081 -1.564
H 2.337 0.982 0.754
H 1.576 -0.477 -0.090
H -1.646 -1.899 -0.266
H -0.677 -2.373 1.243
H -1.867 1.001 -1.939

Product (Å), +10.7 kcal/mol from the start
C 0.673 -0.150 1.280
C -0.637 -0.383 0.678
C -0.880 0.764 -0.279
C 0.523 1.356 -0.528
C 1.329 0.825 0.626
C -1.451 -1.424 0.867
Cl 2.099 -2.115 -1.536
O -1.557 0.306 -1.431
H 1.057 -0.719 2.113
H -1.490 1.511 0.241
H 0.519 2.445 -0.579
H 0.912 0.978 -1.477
H 2.327 1.164 0.859
H 1.537 -1.475 -0.580
H -2.371 -1.510 0.309
H -1.195 -2.214 1.559
H -1.856 1.067 -1.931

Changing bonds at start, saddle and product (Å; atoms numbered as listed): C5–H14 1.09, 1.20, 2.60; C6–Cl7 1.80, 2.66, 4.34; Cl7–H14 5.33, 2.00, 1.28


CSC1(N)C=CCC1 → CS.NC1=CC=CC1 (loss of methanethiol)

Start (Å)
C 1.130 0.523 2.289
S 0.683 -0.885 1.263
C -0.506 -0.092 0.084
N -1.746 0.327 0.702
C 0.159 1.039 -0.651
C 0.611 0.654 -1.845
C 0.325 -0.800 -2.100
C -0.730 -1.126 -1.032
H 1.696 1.260 1.725
H 0.246 0.985 2.729
H 1.751 0.144 3.096
H -2.116 -0.423 1.275
H -1.586 1.114 1.317
H 0.270 2.025 -0.220
H 1.161 1.283 -2.530
H 1.234 -1.391 -1.957
H -0.033 -0.994 -3.111
H -0.680 -2.152 -0.670
H -1.728 -0.942 -1.428

Saddle point (Å), 35.7 kcal/mol above the start
C 2.041 0.185 1.289
S 1.072 -1.323 1.129
C -1.237 0.193 0.031
N -2.132 0.162 1.040
C -0.457 1.277 -0.372
C 0.374 0.851 -1.403
C 0.238 -0.559 -1.594
C -1.121 -0.894 -0.991
H 2.216 0.611 0.292
H 1.516 0.935 1.882
H 3.007 -0.027 1.741
H -2.371 -0.750 1.389
H -2.019 0.852 1.762
H -0.432 2.241 0.110
H 1.110 1.469 -1.897
H 0.896 -1.023 -0.627
H 0.542 -1.017 -2.528
H -1.200 -1.895 -0.578
H -1.904 -0.738 -1.740

Product (Å), +12.0 kcal/mol from the start
C 2.162 -0.021 1.725
S 1.579 -1.600 1.063
C -1.281 0.366 -0.139
N -2.163 0.379 0.932
C -0.430 1.330 -0.560
C 0.224 0.865 -1.783
C -0.220 -0.365 -2.107
C -1.251 -0.788 -1.100
H 3.097 0.274 1.257
H 1.411 0.749 1.580
H 2.333 -0.169 2.788
H -2.268 -0.517 1.382
H -1.978 1.101 1.608
H -0.260 2.283 -0.083
H 0.957 1.436 -2.333
H 1.377 -1.168 -0.188
H 0.079 -0.959 -2.956
H -0.995 -1.724 -0.597
H -2.233 -0.923 -1.558

Bond lengths, start to saddle to product (Å; atoms in order): S2–C3 1.85, 2.97, 3.67; C7–H16 1.09, 1.26, 2.62; S2–H16 3.31, 1.79, 1.34


CO[C@H](O)[C@@H](N)C(C)=N → CC(=N)C(N)C=O.CO (loss of methanol)

Start (Å)
C -0.967 -0.407 2.977
O -0.410 0.312 1.890
C -0.312 -0.451 0.721
O 0.589 -1.520 0.881
C 0.090 0.528 -0.380
N 1.404 1.132 -0.188
C 0.037 -0.053 -1.786
C -0.096 0.967 -2.878
N 0.118 -1.290 -2.081
H -0.352 -1.267 3.239
H -1.014 0.279 3.816
H -1.976 -0.750 2.733
H -1.272 -0.923 0.491
H 1.456 -1.137 1.045
H -0.640 1.339 -0.329
H 2.147 0.464 -0.340
H 1.486 1.518 0.742
H 0.070 0.498 -3.843
H 0.614 1.778 -2.724
H -1.098 1.400 -2.858
H 0.217 -1.854 -1.239

Saddle point (Å), 44.6 kcal/mol above the start
C -0.995 -0.292 2.947
O 0.077 0.055 2.062
C 0.008 -0.650 0.584
O 1.039 -1.436 0.821
C 0.164 0.460 -0.440
N 1.407 1.208 -0.333
C 0.082 -0.126 -1.849
C -0.395 0.825 -2.902
N 0.429 -1.309 -2.162
H -1.182 -1.365 2.912
H -0.705 0.004 3.952
H -1.884 0.255 2.649
H -0.994 -1.105 0.574
H 0.892 -0.748 1.967
H -0.668 1.159 -0.314
H 2.176 0.548 -0.327
H 1.435 1.697 0.553
H -0.302 0.369 -3.882
H 0.190 1.744 -2.859
H -1.439 1.093 -2.725
H 0.759 -1.823 -1.342

Product (Å), +9.0 kcal/mol from the start
C 0.105 0.846 4.004
O 0.380 0.855 2.615
C -0.400 -1.369 -0.005
O 0.212 -1.539 1.023
C -0.328 -0.116 -0.857
N 0.550 0.936 -0.401
C 0.051 -0.482 -2.287
C -0.487 0.421 -3.352
N 0.820 -1.449 -2.599
H -0.841 0.349 4.224
H 0.900 0.359 4.569
H 0.036 1.881 4.325
H -1.079 -2.154 -0.383
H 0.485 -0.052 2.308
H -1.354 0.274 -0.875
H 1.504 0.599 -0.367
H 0.311 1.234 0.537
H -0.043 0.177 -4.311
H -0.279 1.458 -3.092
H -1.572 0.310 -3.417
H 1.123 -1.973 -1.776

Bond lengths, start to saddle to product (Å; atoms in order): O2–C3 1.40, 1.64, 3.52; O4–H14 0.96, 1.34, 1.98; O2–H14 2.51, 1.15, 0.96